Reactions found by calculation (electronic energies, gas phase; reactants and products apart; closed-shell steps only; from a machine-learned potential)

C[CH2:1][O:2][C:3](C)(N)C#[C:4]F>>C[C:3](N)=C=[CH:4]F.C[CH:1]=[O:2]
broken C1–H5, O2–C3; formed C4–H5
barrier 1.71 ± 0.03 eV   reaction energy -0.47 ± 0.03 eV

CC[O:1][C:2](C)(N)C#[C:3]F>>CC[O:1][C:3](F)=C=[C:2](C)N
broken O1–C2; formed O1–C3
barrier 2.05 ± 0.03 eV   reaction energy -0.86 ± 0.03 eV

CC[O:1][C:2](C)(C#CF)[NH2:3]>>CC[OH:1].C[C:2](C#CF)=[NH:3]
broken O1–C2, N3–H4; formed O1–H4
barrier 2.35 ± 0.03 eV   reaction energy 0.55 ± 0.03 eV

CCO[C:1](C)([NH2:2])[C:3]#CF>>CCO[C:1](C)=[NH:2].FC#[CH:3]
broken C1–C3, N2–H4; formed C3–H4
barrier 2.43 ± 0.03 eV   reaction energy 0.35 ± 0.03 eV

CC(N)(C#CF)[O:3][CH2:2][CH3:1]>>CC(N)(C#CF)[OH:3].[CH2:1]=[CH2:2]
broken C1–H4, C2–O3; formed O3–H4
barrier 3.18 ± 0.03 eV   reaction energy 0.79 ± 0.03 eV

C[C:4](N)(C#[C:5]F)[O:3][CH2:2][CH3:1]>>C[C:4](N)=C=[C:5](F)[CH3:1].[CH2:2]=[O:3]
broken C1–C2, O3–C4; formed C1–C5
barrier 3.43 ± 0.03 eV   reaction energy -0.33 ± 0.03 eV

C[C@H]1S[C@@:1]([CH3:2])([F:3])[C@H]1N>>C[C@H]1S[C:1](=[CH2:2])[C@H]1N.[FH:3]
broken C1–F3, C2–H4; formed F3–H4
barrier 2.07 ± 0.03 eV   reaction energy 0.77 ± 0.02 eV

C[C@H:1]1[S:2][C@@:3](C)(F)[C@H:4]1N>>C/[CH:1]=[CH:4]\N.C[C:3](F)=[S:2]
broken C1–S2, C3–C4
barrier 2.53 ± 0.09 eV   reaction energy 0.98 ± 0.03 eV

C[C@H:1]1[S:2][C@@:3](C)(F)[C@H:4]1N>>C/[C:3](F)=[CH:4]/N.C[CH:1]=[S:2]
broken C1–C4, S2–C3
barrier 2.81 ± 0.09 eV   reaction energy 1.24 ± 0.02 eV

C[C@]1(F)[C@@H](N)[C@@H:2]([CH3:1])[S:3]1>>C[C@]1(F)[C@@H](N)[CH2:2][CH2:1][S:3]1
broken C1–H4, C2–S3; formed C1–S3, C2–H4
barrier 3.64 ± 0.02 eV   reaction energy -0.52 ± 0.02 eV

NC1(N)CC(=O)O[C:1]([SH:2])([Cl:3])C1>>NC1(N)CC(=O)O[C:1](=[S:2])C1.[ClH:3]
broken C1–Cl3, S2–H4; formed Cl3–H4
barrier 1.16 ± 0.03 eV   reaction energy 0.20 ± 0.03 eV

NC1(N)CC(=[O:1])[O:2][C:3](Cl)([SH:4])C1>>NC(N)(CC([OH:1])=[O:2])C[C:3](Cl)=[S:4]
broken O2–C3, S4–H5; formed O1–H5
barrier 1.62 ± 0.03 eV   reaction energy -0.10 ± 0.03 eV

NC1(N)CC(=O)O[C:1](Cl)([SH:2])[CH2:3]1>>NC1(N)CC(=O)O[C:1](Cl)=[CH:3]1.[SH2:2]
broken C1–S2, C3–H4; formed S2–H4
barrier 2.46 ± 0.03 eV   reaction energy 0.75 ± 0.03 eV

O=C1C[C:2]([NH2:1])([NH2:3])CC(S)(Cl)O1>>O=C1C[C:2](=[NH:3])CC(S)(Cl)O1.[NH3:1]
broken N1–C2, N3–H4; formed N1–H4
barrier 2.52 ± 0.03 eV   reaction energy 0.53 ± 0.03 eV

NC1(N)CC(=O)O[C:1](Cl)([SH:2])[CH2:3]1>>NC(N)(CC(=O)O[C:1](Cl)=[S:2])[CH3:3]
broken C1–C3, S2–H4; formed C3–H4
barrier 3.72 ± 0.03 eV   reaction energy 0.44 ± 0.03 eV

CCN(C)C(=[C:1]=O)[O:2][CH:3](Cl)[OH:4]>>CCN(C)C([CH:1]=O)=[O:2].Cl[CH:3]=[O:4]
broken O2–C3, O4–H5; formed C1–H5
barrier 0.95 ± 0.03 eV   reaction energy -1.22 ± 0.03 eV

CCN(C)C(=C=O)O[CH:1]([OH:2])[Cl:3]>>CCN(C)C(=C=O)O[CH:1]=[O:2].[ClH:3]
broken C1–Cl3, O2–H4; formed Cl3–H4
barrier 0.99 ± 0.03 eV   reaction energy -0.09 ± 0.03 eV

CCN(C)C(OC(Cl)[OH:3])=[C:1]=[O:2]>>CCN(C)C1=[C:1]([OH:2])[O:3]C(Cl)O1
broken O3–H4; formed C1–O3, O2–H4
barrier 2.28 ± 0.03 eV   reaction energy -0.54 ± 0.03 eV

NCOC(N=[CH2:1])=[C:2]=O>>NCOC1=N[CH2:1][C:2]1=O
formed C1–C2
barrier 0.85 ± 0.03 eV   reaction energy -0.93 ± 0.03 eV

C=NC(=C=O)[O:1][CH2:2][NH2:3]>>C=NC(=C=O)[OH:1].[CH2:2]=[NH:3]
broken O1–C2, N3–H4; formed O1–H4
barrier 1.76 ± 0.02 eV   reaction energy 0.83 ± 0.03 eV

C=N[C:1](OC[NH2:3])=[C:2]=O>>C=N[CH:1]1OC[NH:3][C:2]1=O
broken N3–H4; formed C1–H4, C2–N3
barrier 2.12 ± 0.02 eV   reaction energy -1.70 ± 0.02 eV

CNN=[C:4]=[O:5].C[C:1]1=N[C:2]1(N)[OH:3]>>CN/N=[C:4](/[C:1](C)=N\[C:2](N)=[O:3])[OH:5]
broken C1–C2, O3–H6; formed C1–C4, H6–O5
barrier 1.07 ± 0.03 eV   reaction energy -2.87 ± 0.03 eV

C[C:1]1=[N:2]C1(N)O.C[NH:3]N=C=O>>C[C@:1]1([N:3](C)N=C=O)[C@@](N)(O)[NH:2]1
broken N3–H4; formed C1–N3, N2–H4
barrier 1.20 ± 0.03 eV   reaction energy -1.24 ± 0.03 eV

C[C@@H](F)C[C@@H:1](C=[O:2])[O:3][NH2:4]>>CC(F)C/[CH:1]=C/[OH:2].[O:3]=[NH:4]
broken C1–O3, N4–H5; formed O2–H5
barrier 2.05 ± 0.03 eV   reaction energy 1.40 ± 0.03 eV

C[C@@H](F)C[C@@H:1](C=O)[O:2][NH2:3]>>CC(F)C[C:1](C=O)=[O:2].[NH3:3]
broken C1–H4, O2–N3; formed N3–H4
barrier 2.49 ± 0.03 eV   reaction energy -1.40 ± 0.03 eV

C[C@@H](F)[CH2:1][C@H:2](ON)[CH:3]=O>>CC(F)/[CH:1]=[CH:2]/ON.O=[CH2:3]
broken C1–H4, C2–C3; formed C3–H4
barrier 3.77 ± 0.03 eV   reaction energy 1.30 ± 0.03 eV

CC(O)(CC[SH:3])[C:1](C)=[S:2]>>C[C@@]1(O)CC[S:3][C@@:1]1(C)[SH:2]
broken S3–H4; formed C1–S3, S2–H4
barrier 0.92 ± 0.03 eV   reaction energy -0.70 ± 0.03 eV

CC(=S)[C:1](C)([OH:2])[CH2:3]CS>>CC(=S)/[C:1](C)=[CH:3]/CS.[OH2:2]
broken C1–O2, C3–H4; formed O2–H4
barrier 3.05 ± 0.03 eV   reaction energy 0.45 ± 0.03 eV

CC(=S)[C:1](CCS)([CH3:2])[OH:3]>>CC(=S)[C:1](CCS)=[CH2:2].[OH2:3]
broken C1–O3, C2–H4; formed O3–H4
barrier 3.06 ± 0.03 eV   reaction energy 0.52 ± 0.03 eV

CC(=S)C(C)(O)[CH2:1][CH2:2][SH:3]>>CC(=S)C(C)(O)[CH:1]=[CH2:2].[SH2:3]
broken C1–H4, C2–S3; formed S3–H4
barrier 3.18 ± 0.03 eV   reaction energy 0.91 ± 0.03 eV